Computed barriers and reaction energies (gas phase, no zero-point energy; relative to separate molecules; from a machine-learned potential, ±9 kJ/mol)

reactant: NN1CO[N:2]=[CH:1]1.O=NC(N=[CH2:3])=[O:4]
product: NN1CO[N:2]2[CH:1]1[O:4]C(N=O)=N[CH2:3]2
bonds: formed C1–O4, N2–C3
barrier: 4 kJ/mol
reaction energy: -78 kJ/mol

reactant: C=NC(N=[O:3])=[O:2].NN1C=NO[CH2:1]1
product: C=N/C(=N/[OH:3])[O:2][CH:1]1ON=CN1N
bonds: broken C1–H4; formed C1–O2, H4–O3
barrier: 64 kJ/mol
reaction energy: -161 kJ/mol